Lowest calculated barriers found (electronic energies, gas phase; products apart; ±0.6 kcal/mol)

reaction, reaction energy, barrier (kcal/mol)
COC(O)(S)C[SiH3] >> COC(=O)C[SiH3].S  -8  28
COC(O)(S)C[SiH3] >> CO.OC(=S)C[SiH3]  4  33
COC(O)(S)C[SiH3] >> COC(=S)C[SiH3].O  -1  37
COC(O)(S)C[SiH3] >> CO.O=C(S)C[SiH3]  3  41
COC(O)(S)C[SiH3] >> CO/C(S)=C\[SiH3].O  16  62
NC1=C=CNC(N)(O)C1 >> N=C1C=CNC(N)(O)C1  -44  29
NC1=C=CNC(N)(O)C1 >> NC=C=C(N)CC(N)=O  -27  35
NC1=C=CNC(N)(O)C1 >> N.NC1=C=CNC(=O)C1  -3  40
NC1=C=CNC(N)(O)C1 >> N=C1CC(N)=C=CN1.O  7  42
NC1=C=CNC(N)(O)C1 >> NC1=C=C[N-]C([NH3+])(O)C1  25  45
NC1=C=CNC(N)(O)C1 >> NC1=C=CN=C(N)C1.O  10  48
CN[C@@H](O)[C@]1(Cl)C=CN1 >> CNC(O)/C(Cl)=C\C=N  -14  30
CN[C@@H](O)[C@]1(Cl)C=CN1 >> CN[C@@H](O)[C@]1(Cl)CC=N1  -8  38
CN[C@@H](O)[C@]1(Cl)C=CN1 >> CNC(O)/C(Cl)=C/C=N  -16  39
CN[C@@H](O)[C@]1(Cl)C=CN1 >> CN.O=CC1(Cl)C=CN1  18  41
CN[C@@H](O)[C@]1(Cl)C=CN1 >> CNC(O)C1=CC=N1.Cl  47  49
CN[C@@H](O)[C@]1(Cl)C=CN1 >> C/N=C/O.ClC1=CCN1  14  57
CN[C@@H](O)[C@]1(Cl)C=CN1 >> C/N=C/C1(Cl)C=CN1.O  12  60
CN[C@@H](O)[C@]1(Cl)C=CN1 >> C/N=C\C1(Cl)C=CN1.O  19  63
CN[C@@H](O)[C@]1(Cl)C=CN1 >> CN[C@@H](O)[C@]1(Cl)[C@@H]2CN21  15  75
CN[C@@H](O)[C@]1(Cl)C=CN1 >> CN[C@H]1O[C@@H]2CN[C@@]21Cl  6  82